[1,5] shift of a group, calculated (electronic energies, gas phase; closed-shell steps only; ±0.6 kcal/mol)

reaction energy in kcal/mol
CC1=CC(=C=O)CC1(N)Br → CC1=C(N)CC(C(=O)Br)=C1: -16.9
BC(=C)/C(Cl)=N\C1NO1 → BC1=C(Cl)N=CNOC1: -21.2
C=C(Br)N(C)C1CS1 → C[N+]1=C(Br)CCC1[S-]: -3.6
ClC1=NOSCC=C1 → O=N/C(Cl)=C\C1CS1: 6.9
N=CC1=C(NS)NNC1 → N=C1NNC/C1=C/NS: -3.4
CC#CC1=C(C(=O)O)CO1 → CC(O)=C=C1OCC1=C=O: 26.3
O=C1CNC(Br)=N1 → N=C(Br)/N=C1\CO1: 48.4
NC1C=CC=CCC1=O → NC1C=CC=CC(=O)C1: 0.2
C=C/C=C/SN → NC/C=C\C=S: -1.2
C=C/N=C\C(C)F → C/C=C/N=C\CF: 1.5
OCC#CC=S → C=C=C=CSO: 13.5
C#C/C(CN)=N\C(C)=N → CC=C=C(CN)N=C=N: -1.5